[1,3] hydrogen shift: 10 computed examples (electronic energies, gas phase; closed-shell steps only)

(barrier, reaction energy; kcal/mol)
- CC(=O)CCC(=S)c1ccccc1 → C=C(O)CCC(=S)c1ccccc1: 72.1 ± 0.9, 12.5 ± 0.9
- CS(=O)(=O)CC(=S)Br → C=S(=O)(O)CC(=S)Br: 63.9 ± 0.6, 45.6 ± 0.6
- CC[C@@]1(C)NC[C@H]2C[C@]21N → CC[C@@]1(C)NC[C-]2C[C@]21[NH3+]: 83.7 ± 0.7, 75.8 ± 0.7
- CCN=C=CC(=O)S → CCN=C=C=C(O)S: 60.9 ± 0.6, 29.9 ± 0.6
- CC(N)=S → C=C(N)S: 59.1 ± 0.3, 16.8 ± 0.3
- S=C(CS)C1CO1 → [S-][C@@H](CS)[C@H]1C=[O+]1: 77.4 ± 0.5, 62.6 ± 2.1
- COCS(=O)[O-] → CO/C=S(/[O-])O: 48.2 ± 0.4, 41.1 ± 0.4
- CC(=O)CC(C)=S → C=C(S)CC(C)=O: 60.5 ± 0.5, 4.1 ± 0.5
- COC(=O)CS(=O)[O-] → CO/C([O-])=C/S(=O)O: 38.1 ± 0.6, 14.8 ± 0.6
- CP(C)C(=S)Cc1ccc(C#N)cc1 → CP(C)/C(S)=C\c1ccc(C#N)cc1: 52.5 ± 1.0, 3.3 ± 1.0